Calculated reactions (gas phase, no zero-point energy; relative to separate molecules; closed-shell steps only; from a machine-learned potential)

CCC(C)N(C)S

| product | barrier (kJ/mol) |
|---|---|
| CC/C(C)=N/C.S | 270 ± 9 |
| C=CCC.CNS | 299 ± 2 |

---

CSC=C=S.O=C=C1C=CC1

| product | barrier (kJ/mol) |
|---|---|
| CS/C=C1\SC(=O)C2=CC1C2 | 26 ± 3 |
| CS/C=C1/SC(=O)C2=CC1C2 | 36 ± 3 |
| CS/C=C(\[S-])C1C=C(C#[O+])C1 | 52 ± 3 |
| C/[S+]=C\C(=S)/C([O-])=C1\C=CC1 | 57 ± 3 |
| CS[C@@H]1C(=S)C(=O)C2=C[C@@H]1C2 | 114 ± 3 |
| CS[C@@H](C=S)[C@H]1C=CC1=C=O | 178 ± 3 |

---

CN(C)CCP.N1=C2NOC2O1

| product | barrier (kJ/mol) |
|---|---|
| C[NH+](C)CCP.O=NC1=CO[N-]1 | 71 ± 9 |